Retro-[2+2] cycloaddition, calculated (gas phase, electronic energies; closed-shell steps only; from a machine-learned potential)

(barrier; kcal/mol)
CBC1(C)OCO1>>C=O.CBC(C)=O  39 ± 1
NNC1(Cl)CNO1>>C=N.NNC(=O)Cl  43 ± 2
OCC1CNN1>>C=N.N=CCO  46 ± 2
C[C@H]1CC(=O)[C@@H]1N=C=CN>>C/C=C/N=C=CN.C=C=O  48 ± 1
CC1(C)CC(F)S1>>C=C(C)C.FC=S  52 ± 2
C[C@]1(S)C[C@@H](F)C1=O>>C=C(C)S.O=C=CF  53 ± 1
C[C@H]1C(=O)CN1[C@](C)(O)C#N>>C/C=N/C(C)(O)C#N.C=C=O  56 ± 2
C=CC1(CO)CCO1>>C=C.C=CC(=O)CO  63 ± 1
C[C@H]1COOO[C@@]12CCO2>>C=C.CC1COOOC1=O  64 ± 1
CN[Si@H]1CC[C@H]1C>>C/C=[SiH]/NC.C=C  65 ± 1
CN[C@]1(CF)CS[C@@]1(N)O>>C=S.CN/C(CF)=C(\N)O  67 ± 1
CNC1=CSC1F>>C#CNC.FC=S  84 ± 1